Calculated reactions, lowest barriers found (electronic energies, gas phase; reactants and products apart; closed-shell steps only; from a machine-learned potential, ±0.5 kcal/mol)

From CC1(C=O)C=N1.CP/C=C(\C)O
- CP[C@H](C(C)=O)[C@H](O)[C@]1(C)C=N1: activation energy 13.8 kcal/mol, reaction energy -23.0 kcal/mol  (addition)


From O=C[C@H](O)[C@H](O)S
- O/C=C\O.O=CS: activation energy 39.8 kcal/mol, reaction energy +18.9 kcal/mol
- O.O=CC(O)C=S: activation energy 41.4 kcal/mol, reaction energy +14.3 kcal/mol  (loss of water)
- O[C@H]1[C@@H](O)S[C@H]1O: activation energy 47.7 kcal/mol, reaction energy +3.4 kcal/mol
- O=CC(O)C=O.S: activation energy 51.3 kcal/mol, reaction energy +14.1 kcal/mol  (loss of hydrogen sulfide)
- O[C@H]1O[C@@H]1[C@H](O)S: activation energy 54.5 kcal/mol, reaction energy +19.0 kcal/mol
- O.O=C/C(O)=C/S: activation energy 64.5 kcal/mol, reaction energy +1.7 kcal/mol  (loss of water)


From CC(C)C(O)CC(C)(C)CN
- CC(C)(C)CN.CC(C)C=O: activation energy 90.0 kcal/mol, reaction energy +15.4 kcal/mol


From NOC/N=C1/CN1
- C=NC1=NC1.NO: activation energy 40.2 kcal/mol, reaction energy +20.5 kcal/mol